[R]CC(=O)OC with silane: calculated barriers for 11 substituents R (gas phase, no zero-point energy; reactants and products apart; lowest routes found; machine-learned potential, ±0.6 kcal/mol)

R = chloro: COC(=O)CCl.[SiH4] → CO[SiH3].O=CCCl

barrier, reaction energy (kcal/mol)
- hydroxymethyl  50.0  -9.5
- chloro  41.7  -11.7
- nitro  46.0  -10.8
- cyanomethyl  45.1  -10.0
- fluoromethyl  46.8  -9.8
- silyl  45.9  -10.9
- methyl  45.2  -10.1
- dimethylamino  42.9  -11.3
- acetamido  43.0  -10.5
- fluoro  45.7  -11.2
- H  46.1  -10.0